Computed activation energies (gas phase, electronic energies; relative to separate molecules; closed-shell steps only; machine-learned potential)

CCS/C(=C/Cl)C1CO1

| product | barrier (kcal/mol) |
|---|---|
| C=C.S=C(CCl)C1CO1 | 48.4 ± 0.6 |
| CCS/C(=C/Cl)CC=O | 54.0 ± 2.1 |
| CCSC1=CCOC1Cl | 60.9 ± 2.1 |
| C=C.S/C(=C/Cl)C1CO1 | 71.1 ± 0.6 |

---

CCC(C)(CS)CNC

| product | barrier (kcal/mol) |
|---|---|
| C=S.CCC(C)CNC | 79.4 ± 0.7 |
| C=C(CC)CS.CNC | 83.6 ± 2.1 |
| C=NC.CCC(C)CS | 105.2 ± 0.7 |
| C.CC/C(=C/S)CNC | 108.7 ± 0.6 |

---

C=CN1OC1O.O=C(S)C1=C=[PH2]1

| product | barrier (kcal/mol) |
|---|---|
| C[C@H](C1=[PH]=C1C(=O)S)N1O[C@H]1O | 17.1 ± 0.8 |

---

C=N/C(N)=C(\C)C(=O)C#N

| product | barrier (kcal/mol) |
|---|---|
| C=NC(=N)/C(C)=C(\O)C#N | 6.9 ± 0.7 |
| C=C(C(=O)C#N)/C(N)=N\C | 38.8 ± 0.7 |
| C#N.C=NC(=N)C(C)=C=O | 48.6 ± 0.7 |
| C=[NH+]C(=N)/C(C)=C(/[O-])C#N | 53.0 ± 0.7 |
| N#C/C(O)=C1/CCN=C1N | 61.4 ± 0.7 |

---

CC(C)(C)SC=O

| product | barrier (kcal/mol) |
|---|---|
| C=C(C)C.OC=S | 50.4 ± 0.5 |
| CC(C)(C)OC=S | 56.4 ± 0.5 |
| CC(C)(C)S.[C-]#[O+] | 61.3 ± 0.5 |
| CC(C)C.O=C=S | 71.9 ± 2.1 |

---

CN1OCCC1=S

| product | barrier (kcal/mol) |
|---|---|
| C/N=C(\S)CC=O | 52.5 ± 2.1 |
| CSC1=NOCC1 | 65.1 ± 0.5 |
| CN1OCC=C1S | 65.8 ± 0.5 |
| CN1[OH+]CC=C1[S-] | 72.9 ± 0.5 |

---

BrCC1C=NO1.O=C1NN=C1Cl

| product | barrier (kcal/mol) |
|---|---|
| O=C1NNC1(Cl)N1C=C(CBr)O1 | 30.3 ± 0.9 |

---

C=C(N)OC=N.CN(C)CN=S

| product | barrier (kcal/mol) |
|---|---|
| CN(C)/C=N/SCC(N)OC=N | 8.7 ± 2.2 |
| C=C(N)OCNS/N=C/N(C)C | 23.6 ± 2.2 |

---

C#CC(C)(SC)C(O)O

| product | barrier (kcal/mol) |
|---|---|
| C=C=C(C)SC.O=CO | 39.0 ± 0.6 |
| C=C=C(C)C(O)O.C=S | 44.9 ± 0.6 |
| C#CC(C)(C=O)SC.O | 47.8 ± 0.6 |
| C#CC(C)SC.O=CO | 79.8 ± 0.6 |

---

CC(CO)NS.O=C(O)CCO

| product | barrier (kcal/mol) |
|---|---|
| CC(CO)NSC(O)(O)CCO | 36.3 ± 0.8 |

---

S=CC1=CCN=CO1

| product | barrier (kcal/mol) |
|---|---|
| C#N.C=CC(=O)C=S | 43.9 ± 0.6 |
| S=C[C@]12C[C@H]1N=CO2 | 60.0 ± 0.6 |
| S/C=C1\C=CN=CO1 | 60.6 ± 0.6 |
| [S-]/C=C1\C=CN=C[OH+]1 | 70.2 ± 0.6 |
| C1=C2O[C@H](S1)N1C[C@@H]21 | 70.8 ± 0.6 |
| [S-]/C=C1/C=C[NH+]=CO1 | 73.7 ± 0.6 |
| S=CC1=CC=NCO1 | 92.3 ± 0.6 |

---

CC/N=N\O.N=C(CO)N=O

| product | barrier (kcal/mol) |
|---|---|
| CCN(N=O)C(N)(CO)N=O | 31.4 ± 2.1 |
| CCN(NO)N/C(=C\O)N=O | 44.8 ± 2.2 |